Lowest calculated barriers found (gas phase, no zero-point energy; closed-shell steps only; machine-learned potential, ±4 kJ/mol)

# CN(CS(C)(=O)=O)C(=O)Cc1ccco1

| product | reaction energy (kJ/mol) | barrier (kJ/mol) | kind |
|---|---|---|---|
| CN(CS(C)(=O)=O)/C(O)=C/c1ccco1 | 70 | 282 | [1,3] hydrogen shift |
| CN1C=S(C)(=O)OC2(CC=CO2)CC1=O | 206 | 309 |  |
| CN(CS(C)(=O)=O)C(=O)C=C=C/C=C\O | 153 | 366 |  |